Lowest calculated barriers found (electronic energies, gas phase; products apart; machine-learned potential)

reactant: COCC1C=N1
product: [C-]#[N+]CCOC
barrier: 41.0 ± 0.4 kcal/mol
reaction energy: -22.2 ± 0.4 kcal/mol

reactant: COCC1C=N1
product: COCCC#N
barrier: 43.8 ± 2.0 kcal/mol
reaction energy: -45.4 ± 0.4 kcal/mol

reactant: COCC1C=N1
product: CO.[C-]#[N+]C=C
barrier: 56.0 ± 0.4 kcal/mol
reaction energy: -5.7 ± 0.4 kcal/mol


reactant: CP(C)C1C=N1
product: CP(C)CC#N
barrier: 36.5 ± 2.0 kcal/mol
reaction energy: -47.5 ± 0.4 kcal/mol

reactant: CP(C)C1C=N1
product: [C-]#[N+]CP(C)C
barrier: 41.0 ± 0.4 kcal/mol
reaction energy: -23.1 ± 0.4 kcal/mol

reactant: CP(C)C1C=N1
product: C1=NC1.C=PC
barrier: 49.9 ± 0.5 kcal/mol
reaction energy: 31.3 ± 0.4 kcal/mol

reactant: CP(C)C1C=N1
product: CP(C)N1C=C1
barrier: 52.2 ± 0.4 kcal/mol
reaction energy: 31.6 ± 0.4 kcal/mol

reactant: CP(C)C1C=N1
product: C1=CN1.C=PC
barrier: 64.8 ± 0.5 kcal/mol
reaction energy: 64.7 ± 0.4 kcal/mol


reactant: FC(F)C1C=N1
product: [C-]#[N+]CC(F)F
barrier: 44.5 ± 0.4 kcal/mol
reaction energy: -19.6 ± 0.4 kcal/mol

reactant: FC(F)C1C=N1
product: N#CCC(F)F
barrier: 47.3 ± 2.0 kcal/mol
reaction energy: -43.0 ± 0.4 kcal/mol

reactant: FC(F)C1C=N1
product: C#[N+][CH-]C(F)F
barrier: 53.4 ± 0.4 kcal/mol
reaction energy: 11.3 ± 0.4 kcal/mol

reactant: FC(F)C1C=N1
product: F/C=C/N=C/F
barrier: 63.4 ± 0.4 kcal/mol
reaction energy: -17.3 ± 0.4 kcal/mol


reactant: Clc1ccc(C2C=N2)cc1
product: N#CCc1ccc(Cl)cc1
barrier: 36.8 ± 2.1 kcal/mol
reaction energy: -41.1 ± 0.7 kcal/mol

reactant: Clc1ccc(C2C=N2)cc1
product: N=C=Cc1ccc(Cl)cc1
barrier: 43.6 ± 0.7 kcal/mol
reaction energy: -18.8 ± 0.7 kcal/mol

reactant: Clc1ccc(C2C=N2)cc1
product: N#C/C=C1/C=CC(Cl)=CC1
barrier: 47.9 ± 2.1 kcal/mol
reaction energy: -15.4 ± 0.7 kcal/mol

reactant: Clc1ccc(C2C=N2)cc1
product: ClC12C=CC(=CC=N1)C=C2
barrier: 81.5 ± 0.7 kcal/mol
reaction energy: 55.2 ± 0.7 kcal/mol

reactant: Clc1ccc(C2C=N2)cc1
product: ClC12C=CC(=CN=C1)C=C2
barrier: 95.4 ± 0.8 kcal/mol
reaction energy: 53.8 ± 0.7 kcal/mol

reactant: Clc1ccc(C2C=N2)cc1
product: C1=CN=1.Clc1ccccc1
barrier: 97.0 ± 0.7 kcal/mol
reaction energy: 58.2 ± 0.7 kcal/mol

reactant: Clc1ccc(C2C=N2)cc1
product: ClC1=CC/C(=C2C=N\2)C=C1
barrier: 99.8 ± 0.8 kcal/mol
reaction energy: 40.3 ± 0.7 kcal/mol


reactant: C#CC1C=N1
product: C#CCC#N
barrier: 38.4 ± 2.0 kcal/mol
reaction energy: -40.7 ± 0.3 kcal/mol

reactant: C#CC1C=N1
product: [C-]#[N+]CC#C
barrier: 41.9 ± 0.4 kcal/mol
reaction energy: -16.9 ± 0.4 kcal/mol

reactant: C#CC1C=N1
product: [C-]#[N+]C=C=C
barrier: 69.4 ± 0.4 kcal/mol
reaction energy: -19.5 ± 0.4 kcal/mol


reactant: N#CC1C=N1
product: N#CCC#N
barrier: 41.7 ± 2.0 kcal/mol
reaction energy: -39.1 ± 0.3 kcal/mol

reactant: N#CC1C=N1
product: N#CC=C=N
barrier: 44.5 ± 0.3 kcal/mol
reaction energy: -20.4 ± 0.3 kcal/mol

reactant: N#CC1C=N1
product: [C-]#[N+]CC#N
barrier: 44.6 ± 0.3 kcal/mol
reaction energy: -14.9 ± 0.3 kcal/mol

reactant: N#CC1C=N1
product: [C-]#[N+]C=C=N
barrier: 83.5 ± 0.3 kcal/mol
reaction energy: 7.4 ± 0.3 kcal/mol


reactant: CN(C)C1C=N1
product: CN(C)CC#N
barrier: 31.7 ± 0.4 kcal/mol
reaction energy: -40.6 ± 0.4 kcal/mol

reactant: CN(C)C1C=N1
product: CN(C)[C]C=N
barrier: 40.2 ± 0.4 kcal/mol
reaction energy: 4.5 ± 0.4 kcal/mol

reactant: CN(C)C1C=N1
product: C1=NC1.C=NC
barrier: 45.9 ± 0.5 kcal/mol
reaction energy: 19.6 ± 0.4 kcal/mol

reactant: CN(C)C1C=N1
product: C1=CN1.C=NC
barrier: 71.5 ± 0.5 kcal/mol
reaction energy: 53.0 ± 0.4 kcal/mol

reactant: CN(C)C1C=N1
product: C/N=C/C=N/C
barrier: 81.1 ± 0.4 kcal/mol
reaction energy: -31.0 ± 0.4 kcal/mol


reactant: C=CC1C=N1
product: C/C=C\C#N
barrier: 31.1 ± 2.0 kcal/mol
reaction energy: -46.4 ± 0.3 kcal/mol

reactant: C=CC1C=N1
product: C=CCC#N
barrier: 35.5 ± 2.0 kcal/mol
reaction energy: -42.4 ± 0.3 kcal/mol

reactant: C=CC1C=N1
product: [C-]#[N+]CC=C
barrier: 40.4 ± 0.3 kcal/mol
reaction energy: -19.4 ± 0.3 kcal/mol

reactant: C=CC1C=N1
product: C=C=CC=N
barrier: 44.7 ± 2.0 kcal/mol
reaction energy: -14.3 ± 0.3 kcal/mol

reactant: C=CC1C=N1
product: C#[N+][CH-]C=C
barrier: 51.3 ± 2.0 kcal/mol
reaction energy: 6.6 ± 0.3 kcal/mol


reactant: C[Si](C)(C)C1C=N1
product: C[Si](C)(C)N1C=C1
barrier: 36.8 ± 0.5 kcal/mol
reaction energy: 25.3 ± 0.5 kcal/mol

reactant: C[Si](C)(C)C1C=N1
product: C[Si](C)(C)CC#N
barrier: 37.3 ± 2.1 kcal/mol
reaction energy: -50.4 ± 0.5 kcal/mol

reactant: C[Si](C)(C)C1C=N1
product: [C-]#[N+]C[Si](C)(C)C
barrier: 39.9 ± 0.5 kcal/mol
reaction energy: -24.0 ± 0.5 kcal/mol


reactant: COC(=O)C1C=N1
product: COC(=O)CC#N
barrier: 42.8 ± 2.1 kcal/mol
reaction energy: -40.0 ± 0.5 kcal/mol

reactant: COC(=O)C1C=N1
product: [C-]#[N+]CC(=O)OC
barrier: 43.1 ± 0.5 kcal/mol
reaction energy: -16.4 ± 0.5 kcal/mol

reactant: COC(=O)C1C=N1
product: C#[N+]/C=C(/[O-])OC
barrier: 56.7 ± 2.1 kcal/mol
reaction energy: 7.7 ± 0.5 kcal/mol

reactant: COC(=O)C1C=N1
product: CO/C(O)=C1C=N/1
barrier: 77.1 ± 0.5 kcal/mol
reaction energy: 43.8 ± 0.6 kcal/mol


reactant: C1=N[C@H]1[C@@H]1CO1
product: [C-]#[N+]CC1CO1
barrier: 41.7 ± 0.5 kcal/mol
reaction energy: -20.5 ± 0.4 kcal/mol

reactant: C1=N[C@H]1[C@@H]1CO1
product: N=C/C=C1\CO1
barrier: 49.1 ± 2.1 kcal/mol
reaction energy: -20.5 ± 0.4 kcal/mol

reactant: C1=N[C@H]1[C@@H]1CO1
product: OC/C=C1C=N/1
barrier: 76.2 ± 0.4 kcal/mol
reaction energy: -3.1 ± 0.4 kcal/mol


reactant: FCC1C=N1
product: [C-]#[N+]CCF
barrier: 41.9 ± 0.4 kcal/mol
reaction energy: -21.0 ± 0.4 kcal/mol

reactant: FCC1C=N1
product: C#[N+][CH-]CF
barrier: 51.3 ± 0.4 kcal/mol
reaction energy: 10.3 ± 0.3 kcal/mol

reactant: FCC1C=N1
product: F.[C-]#[N+]C=C
barrier: 56.7 ± 0.4 kcal/mol
reaction energy: -9.7 ± 0.3 kcal/mol

reactant: FCC1C=N1
product: C=C/N=C\F
barrier: 61.4 ± 0.3 kcal/mol
reaction energy: -28.0 ± 0.3 kcal/mol

reactant: FCC1C=N1
product: FC1C=NC1
barrier: 64.0 ± 0.4 kcal/mol
reaction energy: -12.3 ± 0.3 kcal/mol

reactant: FCC1C=N1
product: C=C1C=N1.F
barrier: 78.0 ± 0.4 kcal/mol
reaction energy: 18.9 ± 0.4 kcal/mol